[R]CCCl with nitrone: computed barriers against R (gas phase, no zero-point energy; relative to separate molecules; lowest routes found; ±0.03 eV)

R = cyclopropyl: C=[N+](C)[O-].ClCCC1CC1 → CN(CCl)OCCC1CC1

barrier, eV
C=[N+](C)[O-].CN(C)CCCl → CN(C)CCON(C)CCl: 1.42
C=[N+](C)[O-].ClCCC1CC1 → CN(CCl)OCCC1CC1: 1.44
C=[N+](C)[O-].FC(F)(F)OCCCl → CN(CCl)OCCOC(F)(F)F: 1.66
C=C(C)CCCl.C=[N+](C)[O-] → C=C(C)CCON(C)CCl: 1.68
C=[N+](C)[O-].CCCl → CCON(C)CCl: 2.23
C=[N+](C)[O-].CS(=O)CCCl → CN(CCl)OCCS(C)=O: 2.27